Calculated reactions, lowest barriers found (electronic energies, gas phase; relative to the pair in contact; closed-shell steps only; ±0.5 kcal/mol)

reaction, barrier, reaction energy (kcal/mol)
N.[C-]#C[Si](C)(C)C>>C[Si](C)(C)/C=[C-]/N,64.6,+5.4